FCOC(F)(F)F with 6 partners: lowest calculated barriers found (gas phase, electronic energies; reactants and products apart; closed-shell steps only; machine-learned potential, ±0.7 kcal/mol)

barrier and reaction energy in kcal/mol
hydrogen bromide → F.FC(F)(F)OCBr   46.3   -1.6
boron trifluoride → FB(F)OC(F)(F)F.FCF   53.8   14.4
formic acid → F.O=COCOC(F)(F)F   55.4   0.7
1,3-butadiene → C/C=C\CC(F)OC(F)(F)F   57.6   -26.9
N,N-dimethylvinylamine → C[C@@H]([C@H](F)OC(F)(F)F)N(C)C   63.2   -22.5
vinyl alcohol → CC=O.F.[CH]OC(F)(F)F   64.3   66.2